Calculated reaction energies (gas phase, electronic energies; products apart; closed-shell steps only; ±0.03 eV)

product, reaction energy (eV)

CC(F)C1CCC1
C=CC1CCC1.F	0.75  (loss of hydrogen fluoride)
CC=C1CCC1.F	0.70  (loss of hydrogen fluoride)
C=C.C=CC(C)F	1.05  (retro-[2+2] cycloaddition)
C=CCCC(C)F	-0.13

---

C[Si](C)(C)CC(F)C=O
C[Si](C)(C)/C=C/C=O.F	0.43  (loss of hydrogen fluoride)
C[C@H]1O[Si](C)(C)C[C@H]1F	-1.46
C[Si](C)(C)CC=C=O.F	0.53  (loss of hydrogen fluoride)
C[Si](C)(C)C/C(F)=C\O	0.36  ([1,3] hydrogen shift)
C[Si](C)(C)[C@H]1[C@@H](O)[C@@H]1F	0.80
C=O.C[Si](C)(C)/C=C/F	1.30  (loss of formaldehyde)
C=O.C[Si](C)(C)/C=C\F	1.25  (loss of formaldehyde)
C[Si](C)(C)C.O=C=CF	1.64

---

CC(=O)OCC(F)S(C)(=O)=O
C=C(F)S(C)(=O)=O.CC(=O)O	0.70  (loss of acetic acid)
CC(=O)OCC(F)=S(C)(=O)O	2.23  ([1,3] hydrogen shift)
C=S(=O)(O)C(F)COC(C)=O	1.97  ([1,3] hydrogen shift)
CC1(O)OCC(F)=S(C)(=O)O1	2.87
C=C(O)OCC(F)S(C)(=O)=O	1.20  ([1,3] hydrogen shift)

---

CC(=O)CC(F)CC1CCC1
CC(=O)/C=C/CC1CCC1.F	0.55  (loss of hydrogen fluoride)
C=C(O)CC(F)CC1CCC1	0.48  ([1,3] hydrogen shift)
C/C(O)=C/C(F)CC1CCC1	0.45  ([1,3] hydrogen shift)
CCC/C=C/C(F)CC(C)=O	-0.19
CC(=O)/C=C/F.CC1CCC1	1.10

---

F[C@H](C[C@@H]1CO1)c1ccc(Cl)cc1
[CH2-]/[O+]=C\CC(F)c1ccc(Cl)cc1	1.97  (ring opening)
O=CCCC(F)c1ccc(Cl)cc1	-1.00
CC(=O)CC(F)c1ccc(Cl)cc1	-1.20
C=C1CO1.F/C=C1\C=CC(Cl)=CC1	2.84

---

N#Cc1ccc(C(F)CS)cc1
C=S.N#CC1=CC/C(=C\F)C=C1	2.54
C=S.N#Cc1ccc(CF)cc1	1.32